Calculated relative energies of isomers, kcal/mol (gas phase, no zero-point energy; best shapes found; ±0.6 kcal/mol)

C=N[C@H]1[C@@H](C)COC1(C)C < C=N[C@H](C(C)C)[C@@H](C)C=O < C=NC(C(=C)C)C(C)(C)O < C=C(C)OCC(C)/C=N/C < C=N[C@H](C(=C)C)[C@@H](C)CO < C=CCOC(C)(C)/C=N/C
0, 2, 9, 13, 15, 19

---

NC1C(=O)CCC=C1O < NC1C(O)=CCC=C1O < N[C@H]1C(=O)[C@H]2C[C@H]2[C@H]1O < NC1=C(O)[C@H]2C[C@H]2[C@H]1O < OC1=CCC[C@]2(O)N[C@H]12
0, 9, 15, 24, 25

---

C=C/C(C)=C\C(=C)Cl < C=C=C/C(C)=C/CCl < C#C/C=C(\C)CCCl
0, 12, 13

---

C[C@H]1/C(=N\N)[C@@H]1CF < C/C=C1/C(CF)N1N < C/C=C(/C=C/F)[N-][NH3+] < C/C=C1/[C-](CF)N1[NH3+]
0, 11, 25, 64